Isomers by computed energy, kcal/mol (electronic energies, gas phase; best shapes found; ±0.6 kcal/mol)

CC(Br)C1=NOCCC1  0.0
C/C=C\C(=N/O)C(C)Br  8.2
C/C=C/C(=[NH+]/[O-])C(C)Br  15.3
CC(Br)/C(=N/O)C1CC1  15.8
CC[C@H]1ON=C1[C@H](C)Br  17.9
CC/C=C(\N=O)C(C)Br  22.9

OCC1(CF)CP1  0.0
OCC(C=P)CF  6.1
OC/C(=C/P)CF  7.7
C=C(CO)C(F)P  8.4
FCC1(CP)CO1  16.6

CC1=NN(C(C)(C)O)CN1  0.0
CC1=N[NH+](C(C)(C)O)C[N-]1  17.6
C=[NH+][C-](C)/N=N/C(C)(C)O  36.9
C=C1[N-]N(C(C)(C)O)C[NH2+]1  52.7
CC1=[NH+][CH-]N(C(C)(C)O)N1  60.5

CC(=O)CC(N)O  0.0
CC(C)(O)OC=N  3.0
C[C@]1(O)C[C@@H](N)O1  13.0